Calculated start, saddle point and product (gas phase, electronic energies; from a machine-learned potential, ±0.7 kcal/mol)

N#CC1=CNCC(Cl)C1 → Cl.N#CC1=CNC=CC1 (loss of hydrogen chloride)

16
reactant, positions in Å
N 1.263 1.968 -2.992
C 0.811 1.421 -2.074
C 0.274 0.707 -0.968
C -0.496 1.354 -0.066
N -1.114 0.725 0.974
C -0.947 -0.703 1.144
C 0.414 -1.171 0.653
Cl 1.691 -0.487 1.706
C 0.633 -0.746 -0.792
H -0.667 2.419 -0.142
H -1.332 1.275 1.782
H -1.705 -1.235 0.562
H -1.082 -0.955 2.192
H 0.493 -2.249 0.753
H 1.673 -0.910 -1.070
H 0.021 -1.385 -1.434

16
transition state, 59.9 kcal/mol above the reactant
N 1.499 2.266 -2.677
C 0.940 1.627 -1.886
C 0.276 0.799 -0.939
C -0.717 1.311 -0.189
N -1.456 0.563 0.698
C -0.972 -0.720 1.071
C 0.043 -1.319 0.306
Cl 1.810 -0.953 2.130
C 0.700 -0.642 -0.840
H -1.005 2.347 -0.278
H -1.909 1.080 1.431
H -1.693 -1.368 1.554
H -0.024 -0.656 1.851
H 0.272 -2.356 0.497
H 1.781 -0.747 -0.770
H 0.385 -1.204 -1.730

16
product, +10.1 kcal/mol relative to the reactant
N 1.532 2.234 -2.588
C 0.940 1.581 -1.835
C 0.238 0.732 -0.933
C -0.694 1.274 -0.124
N -1.425 0.518 0.754
C -1.160 -0.838 0.871
C -0.242 -1.455 0.116
Cl 1.917 -0.023 2.556
C 0.574 -0.744 -0.930
H -0.911 2.330 -0.141
H -2.019 0.970 1.421
H -1.748 -1.363 1.610
H 1.005 -0.615 1.868
H -0.105 -2.518 0.248
H 1.644 -0.879 -0.744
H 0.387 -1.173 -1.919

Changing bonds at start, saddle and product (Å; atoms numbered as listed): C6-H13 1.09, 1.23, 2.39; C7-Cl8 1.79, 2.57, 3.56; Cl8-H13 2.85, 1.88, 1.29


C[C@@H]1OO[C@@]1(C)[C@H](C)SF → CC(=O)C(C)SF.CC=O (retro-[2+2] cycloaddition)

21
reactant, positions in Å
C 1.920 -0.722 1.500
C 1.254 -0.391 0.192
O 1.865 0.763 -0.439
O 0.632 1.567 -0.180
C -0.082 0.356 0.197
C -0.795 0.547 1.509
C -1.001 -0.107 -0.943
C -0.367 0.022 -2.329
S -2.524 0.831 -1.097
F -3.382 0.204 0.135
H 1.372 -1.508 2.020
H 1.980 0.155 2.138
H 2.931 -1.080 1.310
H 1.281 -1.249 -0.484
H -1.514 1.359 1.418
H -0.090 0.798 2.295
H -1.341 -0.354 1.787
H -1.291 -1.143 -0.749
H -0.948 -0.533 -3.061
H -0.320 1.070 -2.631
H 0.656 -0.345 -2.327

21
transition state, 29.1 kcal/mol above the reactant
C 1.758 -0.950 1.101
C 1.394 0.149 0.117
O 2.131 1.287 0.461
O 0.161 1.879 -0.551
C -0.057 0.645 0.118
C -0.586 0.891 1.520
C -1.025 -0.184 -0.742
C -0.459 -0.645 -2.085
S -2.486 0.787 -1.172
F -3.326 0.681 0.215
H 1.185 -1.847 0.864
H 1.540 -0.649 2.122
H 2.818 -1.184 1.018
H 1.672 -0.162 -0.891
H -1.484 1.501 1.474
H 0.166 1.427 2.097
H -0.831 -0.045 2.022
H -1.383 -1.045 -0.171
H -1.238 -1.120 -2.677
H -0.050 0.195 -2.645
H 0.336 -1.373 -1.934

21
product, -66.1 kcal/mol relative to the reactant
C 2.426 -1.581 -0.507
C 2.014 -0.812 0.705
O 1.055 -1.085 1.391
O 0.390 1.096 -1.120
C -0.343 1.108 -0.155
C -0.149 2.047 1.000
C -1.507 0.129 -0.046
C -1.448 -0.961 -1.105
S -3.068 0.992 -0.306
F -3.250 1.700 1.145
H 2.270 -0.945 -1.383
H 1.843 -2.495 -0.598
H 3.491 -1.811 -0.458
H 2.633 0.069 0.948
H -1.068 2.590 1.213
H 0.661 2.738 0.786
H 0.086 1.450 1.883
H -1.541 -0.296 0.958
H -2.268 -1.663 -0.977
H -1.489 -0.535 -2.107
H -0.506 -1.493 -1.009

Bond lengths, start to saddle to product (Å; atoms in order): C2-C5 1.53, 1.53, 3.16; O3-O4 1.49, 2.29, 3.39